Calculated relative energies of isomers, kJ/mol (gas phase, no zero-point energy; best shapes found)

C=C(Cl)C(C)=O  0
C/C(Cl)=C\C=O  8 ± 2
C=C(Cl)CC=O  27 ± 2
C=C1OCC1Cl  98 ± 2
C=C(Cl)C1CO1  116 ± 2
C=[O+][CH-]C(=C)Cl  283 ± 2

C=C(F)C(C)=O  0
C/C(F)=C\C=O  2 ± 2
C=C(F)CC=O  26 ± 2
C=C(F)C1CO1  119 ± 2

C/C(C(=O)F)=C1\OCCS1  0
O=C(F)C1CCCOC1=S  11 ± 3
C=C(C(=O)F)C(=S)OCC  58 ± 3
CCOC(=S)C1(F)CC1=O  236 ± 3

C=CC(=O)/C=C(/CN)CF  0
C=C/C(O)=C\C(=C\N)CF  17 ± 3
NCC#C/C(O)=C\CCF  95 ± 3
C=CC(O)=C=C(CN)CF  99 ± 3
CC1C(=O)/C1=C(/CN)CF  131 ± 3
CC1C(O)=C1/C(=C\N)CF  134 ± 3

CC1=CC=C(CC(=O)[O-])[C@H]2O[C@@H]12  0
Cc1ccc(/C=C(/[O-])OO)cc1  117 ± 2
Cc1ccc(CC(=O)O[O-])cc1  132 ± 2
Cc1ccc(CC2([O-])OO2)cc1  169 ± 2
Cc1ccc(/C=C(\[O-])[OH+][O-])cc1  274 ± 2
Cc1ccc(/C=C(/[O-])[OH+][O-])cc1  295 ± 2

C#C/C(=C\C=C)CN=C=NC  0
C#CC(=C)C(C=C)N(C)C#N  4 ± 3
CN=C=NCC1=C=CCC=C1  54 ± 3

CC1=[O+]C(C)[BH-](C(C)O)O1  0
C=C1OC(C)[BH-](C(C)O)[OH+]1  143 ± 3
[CH-]=C1[OH+][BH-](C(C)O)C(C)[OH+]1  506 ± 3

C=C1CC[C@H](O)[C@H]1NC  0
C=C1O[C@@H](CC)[C@H]1NC  80 ± 3
C#C[C@H](NC)[C@@H](O)CC  108 ± 3
C=C1[C@@H]([C@@H](O)CC)N1C  124 ± 3

CC1(F)CN(S)BO1  0
BOC(C)(F)/C=N/S  204 ± 9
C/C(CN=S)=[O+]\[BH2-]F  260 ± 9
BOC(C)(F)CN=S  269 ± 9
C=C(F)O[BH2-][N+](=C)S  269 ± 9

O=C([O-])OCCF  0
[O-]/C(=C/CF)OO  327 ± 2
O=C(CCF)O[O-]  328 ± 2
[O-]O/C(O)=C\CF  466 ± 2
[O-][OH+]/C([O-])=C\CF  503 ± 2